Calculated relative energies of isomers, kJ/mol (electronic energies, gas phase; best shapes found; machine-learned potential, ±3 kJ/mol)

C[OH+]CC/C(C)=C\C#N  0
COCC/C(C)=C\C#[NH+]  30
C=C(CC#[NH+])CCOC  46
C[OH+]CC/C(C)=C/C#N  52
COCC[C+](C)CC#N  98

---

C=C(C)[Si@H](O)[C@@H](C)CC  0
C[C@H](O)[Si@@H]1CCC[C@H]1C  103
CC[Si@@H]1[C@H](C)CC[C@@H]1O  104
C=C(C)[Si@@H](CC)[C@H](C)O  157
CC[Si@H]1[C@H](C)OC1(C)C  183

---

CC1(C=O)[BH-]2C[NH+]21  0
CC1=COC2[BH2-][NH+]12  3
CC1=C[O+]=C[BH2-]N1  4
C/C=C/OC1BN1  20

---

C/N=C1\C(F)=CC(C)=[N+]1[O-]  0
C/N=C1\C(F)=CC1(C)N=O  98
CN=C=C(F)/C=C(\C)N=O  105

---

CNC(C)C(=O)C(C)=O  0
C/N=C(/C)C(=O)C(C)O  24
C=N[C@H](C)C(=O)[C@@H](C)O  27
C[C@@H]1C(=O)[C@@H](C)ON1C  119

---

CN[Si]1(N=N)CCOPO1  0
CN[SiH](CCOP=O)N=N  105
CN1OPOCC[SiH]1N=N  328